Isomers, calculated energies in kcal/mol (gas phase, no zero-point energy; best shapes found)

| isomer | energy |
|---|---|
| CC1=C(C)C(=O)CC(O)C1 | 0.0 |
| CO[C@]12C=C(C)C[C@H](C1)O2 | 36.4 ± 0.4 |
| C=C(/C=C(/C)CC=O)OC | 36.7 ± 0.4 |
| COC(C)=C=C(C)CC=O | 50.5 ± 0.4 |
| COC1=C=C(C)CC(O)C1 | 62.6 ± 0.4 |

| isomer | energy |
|---|---|
| C=C(C)CC(N)=O | 0.0 |
| CC/C=C/C(N)=O | 0.7 ± 0.5 |
| NC(=O)CC1CC1 | 9.2 ± 0.5 |
| N=C(O)CC1CC1 | 19.8 ± 0.5 |
| N/C(O)=C\C1CC1 | 31.9 ± 0.5 |

| isomer | energy |
|---|---|
| N#CP(Cl)N/N=C\C=N | 0.0 |
| N#CP(Cl)/N=N/C=C/N | 7.4 ± 0.6 |
| N#CP(Cl)/N=N/CC=N | 17.3 ± 0.6 |

| isomer | energy |
|---|---|
| CBC(F)/C=C/C=P/C | 0.0 |
| CB[C@H](F)[C@H]1C=CP1C | 0.0 |
| CBC(F)/C=C\C=P/C | 1.0 ± 0.6 |
| CBC(/C=P\C)/C=C/F | 2.7 ± 0.6 |

| isomer | energy |
|---|---|
| C=CSC(=O)C(N)=O | 0.0 |
| NC(=C=O)O/C=C/S | 58.6 ± 0.6 |
| NC(=C=O)OCC=S | 60.3 ± 0.6 |
| NC(=C=[OH+])O/C=C/[S-] | 107.8 ± 2.1 |

| isomer | energy |
|---|---|
| CCc1cc(NC(C)=O)no1 | 0.0 |
| CCC(=O)Cc1noc(C)n1 | 3.1 ± 0.8 |
| CCc1c/c(=N\C(C)=O)[nH]o1 | 20.6 ± 0.8 |